Calculated relative energies of isomers, kcal/mol (electronic energies, gas phase; best shapes found; from a machine-learned potential)

| isomer | energy |
|---|---|
| C=NC(=C)OC=O | 0 |
| O=CCN1CC1=O | 19 ± 1 |
| C=N[C]COC=O | 26 ± 1 |
| [C]1OC2CN1CO2 | 48 ± 1 |
| C1OC2CN=C1O2 | 53 ± 1 |

---

| isomer | energy |
|---|---|
| N=CCCC(=N)S | 0 |
| S=C1CCCNN1 | 4 ± 1 |
| SC1=CCCNN1 | 18 ± 1 |
| C=C/C=C(/S)NN | 31 ± 1 |
| [S-]C1=CCCN[NH2+]1 | 35 ± 1 |
| SC1=CCC[NH2+][N-]1 | 42 ± 1 |
| SC1=C[CH-]CN[NH2+]1 | 61 ± 1 |
| [SH2+]C1=CCCN[N-]1 | 82 ± 1 |

---

| isomer | energy |
|---|---|
| O=C1CB2C=C=CC1CC2 | 0 |
| C=CB1C=C=CC=C(O)C1 | 10 ± 1 |
| OC1=CB2C=C=CC1CC2 | 15 ± 1 |
| C=C=CC1CCB=CC1=O | 20 ± 1 |
| O=CC12C=C=CB(CC1)C2 | 26 ± 1 |

---

| isomer | energy |
|---|---|
| C#C[C@]1(C)S[C@H]1C(=O)SCN | 0 |
| C#CC(=C)S/C=C(\O)SCN | 16 ± 1 |
| CC1=C=CSC1C(=O)SCN | 23 ± 2 |

---

| isomer | energy |
|---|---|
| C=C(C)C1(CC)COCN1 | 0 |
| C=N[C@]1(CC)COC[C@@H]1C | 1 ± 1 |
| C=NC(CC)(CO)C(=C)C | 10 ± 1 |

---

| isomer | energy |
|---|---|
| C=C=C[C@]12O[C@H]1C(=O)[C@@H]2S | 0 |
| C=C1C=C2[C@H](S)[C@]2(C=O)O1 | 3 ± 1 |
| C=C1C=C2OC=C(O1)C2S | 55 ± 1 |